Retro-[4+2] cycloaddition: 12 computed examples (gas phase, electronic energies; products apart; closed-shell steps only)

barrier, reaction energy in kcal/mol
S=C1ON2C=CC1C2 → C1=CCN=C1.O=C=S: 3 ± 1, -57 ± 1
CCC1=NOOCC1 → C=C(CC)N=O.C=O: 23 ± 2, -8 ± 1
CC1=C2N=CC(CO2)C1 → C=O.CC1=C=NC=CC1: 41 ± 1, 10 ± 1
C[C@@]1(NN)OC=CC[C@@H]1F → C/C(=C/F)NN.C=CC=O: 45 ± 1, 34 ± 1
CC(=O)C1=NCCNN1C → C=N.C=N/C(=N/C)C(C)=O: 45 ± 1, 23 ± 1
C[C@@H]1C=N[C@](O)(Br)CS1 → C/C=C/N=C(\O)Br.C=S: 53 ± 1, 44 ± 1
C=C1SCOC=C1CN → C=C=C(C=O)CN.C=S: 53 ± 1, 47 ± 1
F[C@@H]1C[C@H](Br)N=CO1 → C=CF.O=C/N=C\Br: 57 ± 1, 36 ± 1
F[C@@H]1C[C@H](Br)N=CO1 → C=CF.O=C/N=C/Br: 58 ± 1, 39 ± 1
C[C@@H]1O[C@H](Cl)[C@@](C)(O)C=C1Cl → C/C=C(Cl)\C=C(/C)O.O=CCl: 62 ± 1, 19 ± 1
FCC1=CCN[SiH2]C1 → C=CC(=C)CF.N=[SiH2]: 63 ± 1, 62 ± 1
CC(=O)OC1C=CCNC1=O → C=C/C=C/OC(C)=O.N=C=O: 65 ± 1, 26 ± 1